Calculated reactions, lowest barriers found (gas phase, electronic energies; reactants and products apart; closed-shell steps only; from a machine-learned potential)

Start: C[C@H]1S[C@@H]1N=O
* CC1ON=CS1, barrier 176 ± 9 kJ/mol, energy change -100 ± 2 kJ/mol  ([1,3] shift of a group)
* CC1SC=[N+]1[O-], barrier 180 ± 2 kJ/mol, energy change -9 ± 2 kJ/mol  ([1,2] shift of a group)
* C/C=C/SN=O, barrier 183 ± 2 kJ/mol, energy change -6 ± 2 kJ/mol
* C=CC(S)N=O, barrier 264 ± 2 kJ/mol, energy change +31 ± 2 kJ/mol

---

Start: CN[C@H](O)[C@H](C)OC
* CN.COC(C)C=O, barrier 167 ± 2 kJ/mol, energy change +72 ± 2 kJ/mol  (loss of methylamine)
* C/N=C\C(C)OC.O, barrier 261 ± 2 kJ/mol, energy change +68 ± 2 kJ/mol  (loss of water)
* C/N=C\O.CCOC, barrier 438 ± 3 kJ/mol, energy change +70 ± 2 kJ/mol

---

Start: C=NCC(C)F.CC(N)C=S
* C/C(N)=C\SCNCC(C)F, barrier 88 ± 3 kJ/mol, energy change -116 ± 3 kJ/mol  (addition)
* C[C@H](F)/C=N\CSC[C@H](C)N, barrier 110 ± 3 kJ/mol, energy change -78 ± 3 kJ/mol  (addition)
* C[C@@H](C=S)NN(C)C[C@H](C)F, barrier 400 ± 3 kJ/mol, energy change +24 ± 3 kJ/mol  (addition)

---

Start: C=C(Cl)OCC.CSN(C)CF
* C=COCC.CSN(CF)CCl, barrier 281 ± 4 kJ/mol, energy change -6 ± 4 kJ/mol
* CCO[C@](C)(Cl)[C@H](F)N(C)SC, barrier 357 ± 4 kJ/mol, energy change -106 ± 4 kJ/mol  (addition)
* CCOC(C)(Cl)CN(CF)SC, barrier 366 ± 9 kJ/mol, energy change -114 ± 4 kJ/mol  (addition)

---

Start: CCC(CO)(CO)PC(N)Cl
* CCC(CO)(CO)PC=N.Cl, barrier 133 ± 3 kJ/mol, energy change +85 ± 3 kJ/mol  (loss of hydrogen chloride)
* CCC(CO)(CO)/P=C/N.Cl, barrier 154 ± 3 kJ/mol, energy change +67 ± 3 kJ/mol  (loss of hydrogen chloride)
* CCC(CO)(CO)/P=C\N.Cl, barrier 226 ± 3 kJ/mol, energy change +64 ± 3 kJ/mol  (loss of hydrogen chloride)
* CC=C(CO)CO.NC(P)Cl, barrier 298 ± 3 kJ/mol, energy change +115 ± 3 kJ/mol
* CC[C@](O)(CO)CP[C@@H](N)Cl, barrier 350 ± 3 kJ/mol, energy change -4 ± 3 kJ/mol
* C=O.CC[C@H](CO)P[C@H](N)Cl, barrier 400 ± 3 kJ/mol, energy change +88 ± 3 kJ/mol  (loss of formaldehyde)

---

Start: C=C1CN2BS[Si]1(C=N)CC2
* C=C(C)[Si]1(C=N)CC=NBS1, barrier 225 ± 3 kJ/mol, energy change -34 ± 3 kJ/mol